Calculated reaction energies (gas phase, no zero-point energy; relative to separate molecules; machine-learned potential, ±0.8 kcal/mol)

reaction, reaction energy (kcal/mol)
CC(C)(O)CS.CNCC(=O)O >> CNCC(O)(O)OC(C)(C)CS  3.5
CC(C)(O)CS.CNCC(=O)O >> CNCC(O)(O)SCC(C)(C)O  0.4